Calculated barriers (gas phase, electronic energies; machine-learned potential)

From C[C@@H](N)S[C@H]1CO1

| product | barrier (kJ/mol) |
|---|---|
| CC=N.OCC=S | 133 ± 2 |
| CC=N.SC1CO1 | 158 ± 2 |
| CC(N)SCC=O | 215 ± 9 |

* * *

From C=C[C@@H]1C(S)=CC[C@H]1C

| product | barrier (kJ/mol) |
|---|---|
| C[C@@H]1[C@@H]2C(=S)[C@H]1C[C@H]2C | 156 ± 3 |
| C=C[C@@H]1C(=S)CC[C@H]1C | 231 ± 3 |
| C=CCC(C)CC=C=S | 313 ± 3 |
| C[C@@H]1C[C@H]2C[C@H]3[C@@H]1[C@@]23S | 337 ± 9 |